Computed reactions, easiest found (gas phase, no zero-point energy; ±0.3 kcal/mol)

From C=C=CC1=C(C)CO1
- C=C=CC(=O)C(=C)C: reaction energy -26.0 kcal/mol; Ea = 28.6 kcal/mol  (ring opening)
- C#C/C=C1/OCC1C: reaction energy -6.0 kcal/mol; Ea = 49.4 kcal/mol  ([1,5] hydrogen shift)
- C=C/C=C1\OC=C1C: reaction energy -12.0 kcal/mol; Ea = 73.0 kcal/mol  ([1,5] hydrogen shift)